Calculated reactions and barriers (gas phase, electronic energies; products apart)

reactant: CC1=C[CH2:1][C:2]1(C)CCO
product: C/C(C=[CH2:1])=[C:2](\C)CCO
bonds: broken C1–C2
reaction energy: -7.8 ± 0.4 kcal/mol
barrier: 38.8 ± 0.4 kcal/mol

reactant: CC1=C[CH2:1][C:2]1(C)CCO
product: C/C(C=[CH2:1])=[C:2](/C)CCO
bonds: broken C1–C2
reaction energy: -6.9 ± 0.4 kcal/mol
barrier: 41.7 ± 0.4 kcal/mol

reactant: CC1=[CH:1]C[C:2]1(C)[CH2:3][CH2:4]O
product: CC1=[C:2](C)C[CH2:1]1.O[CH:4]=[CH2:3]
bonds: broken C2–C3, C4–H5; formed C1–H5
reaction energy: 18.6 ± 0.4 kcal/mol
barrier: 57.7 ± 0.4 kcal/mol

reactant: C[C:3]1(CCO)CC=[C:2]1[CH3:1]
product: C[CH:3](CC=[C:2]=[CH2:1])CCO
bonds: broken C1–H4, C2–C3; formed C3–H4
reaction energy: 9.8 ± 0.4 kcal/mol
barrier: 76.4 ± 2.0 kcal/mol

reactant: CC1=CCC1(C)[CH2:1][CH2:2][OH:3]
product: CC1=CCC1(C)[CH3:1].[CH2:2]=[O:3]
bonds: broken C1–C2, O3–H4; formed C1–H4
reaction energy: 17.4 ± 0.4 kcal/mol
barrier: 91.8 ± 0.4 kcal/mol

reactant: CC1=C[CH2:1][C:2]1(CCO)[CH3:3]
product: CC1=C[CH:1]=[C:2]1CCO.[CH4:3]
bonds: broken C1–H4, C2–C3; formed C3–H4
reaction energy: 54.3 ± 0.4 kcal/mol
barrier: 96.8 ± 2.1 kcal/mol